Calculated reactions (gas phase, electronic energies; relative to separate molecules; closed-shell steps only; machine-learned potential)

[CH3:1][SH:2].[SH2:3]>>[CH2-:1][SH+:2][SH:3].[H:4][H:5]
broken C1–H4, S3–H5; formed S2–S3, H4–H5
barrier 327 ± 1 kJ/mol

[CH3:1][SH:2].[SH2:3]>>[CH4:1].[SH:2][SH:3]
broken C1–S2, S3–H4; formed C1–H4, S2–S3
barrier 342 ± 8 kJ/mol

SCO[c:1]1cccc[cH:2]1.[BrH:3]>>SCO[C:1]1([Br:3])C=CC=C[CH2:2]1
broken Br3–H4; formed C1–Br3, C2–H4
barrier 116 ± 3 kJ/mol

SCOc1cc[cH:2][cH:1]c1.[BrH:3]>>SCOC1=C[CH:1]([Br:3])[CH2:2]C=C1
broken Br3–H4; formed C1–Br3, C2–H4
barrier 152 ± 3 kJ/mol

SCOc1ccc[cH:1][cH:2]1.[BrH:3]>>SCOC1=CC=C[CH:1]([Br:3])[CH2:2]1
broken Br3–H4; formed C1–Br3, C2–H4
barrier 155 ± 3 kJ/mol

SCOc1ccc[cH:1][cH:2]1.[BrH:3]>>SCOC1=CC=C[CH2:1][CH:2]1[Br:3]
broken Br3–H4; formed C1–H4, C2–Br3
barrier 173 ± 3 kJ/mol

SCO[c:1]1cc[cH:2]cc1.[BrH:3]>>SCO[C@@H:1]1C=C[C@@H:2]([Br:3])C=C1
broken Br3–H4; formed C1–H4, C2–Br3
barrier 192 ± 3 kJ/mol